Dissociation, calculated (gas phase, electronic energies; products in contact; closed-shell steps only; from a machine-learned potential)

barrier, reaction energy in kJ/mol
OCCC#[N+]CO>>C=[OH+].N#CCCO  41 ± 2  37 ± 2
CNC(C)(Br)C(=O)N(C)C>>C/[NH+]=C(/C)C(=O)N(C)C.[Br-]  49 ± 3  10 ± 3
C/C=C1/NC(O)N1ON>>C/C=C1\[N-]C(O)N1.[NH2+]=O  62 ± 9  22 ± 9
CCSN(NO)C(C)CCl>>CC(CCl)/N=[NH+]\O.CC[S-]  237 ± 9  213 ± 9
C[C@](N)(Br)[C@H]1CO1>>CC(=[NH2+])C1CO1.[Br-]  58 ± 2  26 ± 2